Calculated reactions (gas phase, no zero-point energy; relative to the pair in contact; ±2 kJ/mol)

From O=C(O)CCF.[Cl-]
  OC(O)=CCF.[Cl-]   Ea = 134 kJ/mol  (hydrogen shift, carried by another molecule)
  [O-]C(O)(F)CCCl   Ea = 135 kJ/mol
  CCF.O=C=O.[Cl-]   Ea = 170 kJ/mol  (loss of carbon dioxide)
  Cl.O=C([O-])CCF   Ea = 253 kJ/mol
  FCCCl.O=[C-]O   Ea = 298 kJ/mol  (substitution at carbon)
  C=C([O-])O.FCCl   Ea = 385 kJ/mol  (substitution at carbon)
  C=CF.O=CO.[Cl-]   Ea = 404 kJ/mol  (loss of formic acid)